Computed reactions, easiest found (gas phase, no zero-point energy; products apart; closed-shell steps only)

{"reactant": "CS[C@H]1C[C@H]1Br", "reactions_kcal_mol": [{"product": "C=CC(Br)SC", "barrier": 42, "reaction_energy": -8, "error": 2}, {"product": "C=C(Br)CSC", "barrier": 67, "reaction_energy": -7, "error": 1}, {"product": "CS/C(C)=C\\Br", "barrier": 70, "reaction_energy": -8, "error": 1}, {"product": "C=C(CBr)SC", "barrier": 71, "reaction_energy": -11, "error": 1}, {"product": "Br.CSC1C=C1", "barrier": 80, "reaction_energy": 43, "error": 1, "type": "loss of hydrogen bromide"}]}

{"reactant": "CO[C@]1(N)OC(=O)B[C@H]1F", "reactions_kcal_mol": [{"product": "COC12[NH2+][BH-](C(=O)O1)C2F", "barrier": 4, "reaction_energy": -11, "error": 1, "type": "ring closure (ring of 4)"}]}

{"reactant": "O=C1O[C@H]2C[C@@]12F", "reactions_kcal_mol": [{"product": "O=C=C(F)CC=O", "barrier": 25, "reaction_energy": -2, "error": 1}, {"product": "O=CC1(F)CC1=O", "barrier": 48, "reaction_energy": 8, "error": 1}, {"product": "C=C(F)C=O.[C-]#[O+]", "barrier": 51, "reaction_energy": -17, "error": 1, "type": "loss of carbon monoxide"}, {"product": "FC1=CC1.O=C=O", "barrier": 56, "reaction_energy": 2, "error": 1, "type": "retro-[2+2] cycloaddition"}]}

{"reactant": "C=C(C)C(C)N", "reactions_kcal_mol": [{"product": "C[C@H]1C[C@@]1(C)N", "barrier": 70, "reaction_energy": 6, "error": 1}, {"product": "C=CC(=C)C.N", "barrier": 74, "reaction_energy": 13, "error": 1, "type": "loss of ammonia"}, {"product": "C/C=C(/C)CN", "barrier": 75, "reaction_energy": 2, "error": 2, "type": "[1,3] shift of a group"}, {"product": "CC1NC1(C)C", "barrier": 75, "reaction_energy": 8, "error": 1}, {"product": "C=CC.CC=N", "barrier": 81, "reaction_energy": 20, "error": 2, "type": "loss of propene"}, {"product": "C[C@H]1C[C@]1(C)N", "barrier": 89, "reaction_energy": 8, "error": 1}]}